Computed reactions and their energies (gas phase, electronic energies; reactants and products apart; closed-shell steps only; from a machine-learned potential)

Reactions of C[C@H]1C[C@@]1(F)NN
- CC1C/C1=N\N.F: reaction energy +18.6 ± 0.5 kcal/mol  (loss of hydrogen fluoride)
- CC(C)/C(F)=N/N: reaction energy -21.8 ± 0.5 kcal/mol

---

Reactions of CC/C=C(/Cl)Br.[SiH3]C1NN1
- CCCC(Cl)(Br)[SiH2]C1NN1: reaction energy -33.3 ± 0.7 kcal/mol  (addition)
- CC[C@H]([SiH2]C1NN1)[C@@H](Cl)Br: reaction energy -31.5 ± 0.7 kcal/mol  (addition)
- Br.CC/C=C(/Cl)[SiH2]C1NN1: reaction energy -17.0 ± 0.8 kcal/mol

---

Reactions of C/C(F)=N\C/N=C/N
- C=C(F)[N-]CNC=[NH2+]: reaction energy +42.9 ± 0.6 kcal/mol  ([1,5] hydrogen shift)
- C/C(F)=N\CNC=N: reaction energy +0.3 ± 0.6 kcal/mol  ([1,3] hydrogen shift)
- C=NC(C)F.N#CN: reaction energy +17.2 ± 0.6 kcal/mol

---

Reactions of CC[C@](S)(/C=C/N)[Si@H](F)[SiH3]
- CC[C@@]([SiH3])(/C=C/N)[Si@@H](F)S: reaction energy -26.5 ± 0.7 kcal/mol
- CC[C@@]1([Si@H](F)[SiH3])C[C@H](N)S1: reaction energy -3.6 ± 0.7 kcal/mol
- CC/C(=C/CN)S[SiH](F)[SiH3]: reaction energy -12.9 ± 0.7 kcal/mol
- C/C=C(/C=C/N)[SiH](F)[SiH3].S: reaction energy +17.1 ± 0.7 kcal/mol  (loss of hydrogen sulfide)
- C=C.NC/C=C(\S)[SiH](F)[SiH3]: reaction energy +28.4 ± 0.7 kcal/mol  (loss of ethylene)
- CC[C@](S)(CC=N)[Si@H](F)[SiH3]: reaction energy +2.3 ± 0.7 kcal/mol  ([1,3] hydrogen shift)
- CCC(=S)/C=C/N.F[SiH2][SiH3]: reaction energy +20.5 ± 0.7 kcal/mol
- CC.N/C=C/C(=S)[SiH](F)[SiH3]: reaction energy +7.8 ± 0.7 kcal/mol  (loss of ethane)

---

Reactions of CNC(Cl)/C(C#N)=C/N
- C/N=C/C(C#N)=C/N.Cl: reaction energy +11.4 ± 0.6 kcal/mol  (loss of hydrogen chloride)
- CNC(Cl)C(=C=N)C=N: reaction energy +27.4 ± 0.6 kcal/mol  ([1,5] hydrogen shift)

---

Reactions of C=C(CN)C/C(C)=C/F
- C[C@]12C[C@@]1(CN)C[C@H]2F: reaction energy +6.8 ± 0.6 kcal/mol
- C=C1C[NH2+]C(C)([CH-]F)C1: reaction energy +55.1 ± 0.7 kcal/mol  (ring closure (ring of 5))
- C=C1C[C@](C)(CF)[C@H]1N: reaction energy +1.3 ± 0.6 kcal/mol
- C=C1C[C@H](CN)C[C@H]1F: reaction energy -15.2 ± 0.6 kcal/mol
- C#CCN.C=C(C)CF: reaction energy +38.8 ± 0.6 kcal/mol
- C=C(C)CN.CC#CF: reaction energy +52.2 ± 0.6 kcal/mol

---

Reactions of NC1C=C1C=O.NC1N=CN1
- N[C@H]1C[C@@]1(C=O)N1C=N[C@H]1N: reaction energy -47.0 ± 0.8 kcal/mol  (addition)

---

Reactions of C[C@H]1C[C@](N)(F)CON1
- CC1CC(=N)CON1.F: reaction energy +17.3 ± 0.6 kcal/mol  (loss of hydrogen fluoride)
- C[C@H](N)C[C@](N)(F)C=O: reaction energy -26.0 ± 0.6 kcal/mol
- C=CCC(N)(F)CON: reaction energy +21.4 ± 0.6 kcal/mol
- C[C@@]1(N)C[C@](N)(F)CO1: reaction energy -36.0 ± 0.6 kcal/mol
- C/C=C/C(N)(F)CON: reaction energy +19.6 ± 0.7 kcal/mol

---

Reactions of CN[C@](O)(S)[C@@H](O)[SiH2]C
- CNC(=O)C(O)[SiH2]C.S: reaction energy -10.7 ± 0.6 kcal/mol  (loss of hydrogen sulfide)
- C[NH2+][C@](O)([S-])[C@@H](O)[SiH2]C: reaction energy +3.3 ± 0.6 kcal/mol  ([1,3] hydrogen shift)
- CN.C[SiH2]C(O)C(=O)S: reaction energy +2.5 ± 0.6 kcal/mol  (loss of methylamine)
- CNC(=S)C(O)[SiH2]C.O: reaction energy -9.4 ± 0.7 kcal/mol  (loss of water)

---

Reactions of C/N=C(\CF)CC=C=N
- C/N=C(\CF)CCC#N: reaction energy -28.0 ± 0.6 kcal/mol  ([1,3] hydrogen shift)
- C[N-]/C(=C/F)CCC#[NH+]: reaction energy +46.6 ± 2.1 kcal/mol  ([1,4] hydrogen shift)
- C=NC(=C)CC=C=N.F: reaction energy +9.9 ± 0.6 kcal/mol  (loss of hydrogen fluoride)

---

Reactions of B[C@]1(O)C(=C)CP(C)[C@H]1C
- C[C@@H]1P(C)C[C@@]2(C)B[C@@]12O: reaction energy +14.6 ± 0.7 kcal/mol
- B[C@]12O[C@@]1(C)CP(C)[C@H]2C: reaction energy +4.5 ± 0.7 kcal/mol

---

Reactions of C=CN1CCN[C@H]1[C@H](C)[SiH3]
- C/C=N\CC/N=C/C(C)[SiH3]: reaction energy +4.0 ± 0.7 kcal/mol
- C/C=N\CCN/C=C(\C)[SiH3]: reaction energy +4.4 ± 0.7 kcal/mol
- C=CN1CCN[C@@H](C)[C@@H]1[SiH3]: reaction energy +2.4 ± 0.7 kcal/mol